Lowest calculated barriers found (gas phase, no zero-point energy; reactants and products apart; machine-learned potential)

{
  "reactant": "N=C=C/N=N/CO",
  "reactions_kj_mol": [
    {
      "product": "N#C/C=N\\NCO",
      "barrier": 95,
      "reaction_energy": -115,
      "error": 2,
      "type": "[1,5] hydrogen shift"
    }
  ]
}

* * *

{
  "reactant": "C=P.CC(=O)/C=C\\Cc1ccccc1",
  "reactions_kj_mol": [
    {
      "product": "CC1=CC(Cc2ccccc2)PCO1",
      "barrier": 47,
      "reaction_energy": -118,
      "error": 4,
      "type": "[4+2] cycloaddition"
    },
    {
      "product": "C=C(/C=C\\Cc1ccccc1)OPC",
      "barrier": 111,
      "reaction_energy": -98,
      "error": 4,
      "type": "addition"
    },
    {
      "product": "C=POC(C)/C=C\\Cc1ccccc1",
      "barrier": 134,
      "reaction_energy": -96,
      "error": 9,
      "type": "addition"
    }
  ]
}

* * *

{
  "reactant": "C=CC(=O)CS.CN=[N+]=[N-]",
  "reactions_kj_mol": [
    {
      "product": "CN1CC(C(=O)CS)N=N1",
      "barrier": 52,
      "reaction_energy": -116,
      "error": 3,
      "type": "[3+2] cycloaddition"
    },
    {
      "product": "CN1N=NCC1C(=O)CS",
      "barrier": 70,
      "reaction_energy": -102,
      "error": 3,
      "type": "[3+2] cycloaddition"
    },
    {
      "product": "C/N=N/N1CC1C(=O)CS",
      "barrier": 135,
      "reaction_energy": 21,
      "error": 3,
      "type": "[2+1] cycloaddition"
    }
  ]
}

* * *

{
  "reactant": "C=C(O)CC#C[SiH2]C",
  "reactions_kj_mol": [
    {
      "product": "C=C=C[SiH2]C.C=C=O",
      "barrier": 209,
      "reaction_energy": 91,
      "error": 2,
      "type": "loss of ketene"
    },
    {
      "product": "C[SiH2]C#CCC(C)=O",
      "barrier": 248,
      "reaction_energy": -49,
      "error": 2,
      "type": "[1,3] hydrogen shift"
    },
    {
      "product": "C[SiH2]C1=CC=C(O)C1",
      "barrier": 300,
      "reaction_energy": -105,
      "error": 2
    },
    {
      "product": "C#CCC#C[SiH2]C.O",
      "barrier": 356,
      "reaction_energy": 134,
      "error": 2,
      "type": "loss of water"
    },
    {
      "product": "C#CO.C=C=C[SiH2]C",
      "barrier": 360,
      "reaction_energy": 232,
      "error": 2
    }
  ]
}

* * *

{
  "reactant": "CC(=O)NC(O)(C#N)COC(C)=O",
  "reactions_kj_mol": [
    {
      "product": "CC(=N)O.CC(=O)OCC(=O)C#N",
      "barrier": 104,
      "reaction_energy": 110,
      "error": 4
    },
    {
      "product": "CC(=O)OCC(O)(C#N)/N=C(\\C)O",
      "barrier": 218,
      "reaction_energy": 61,
      "error": 4,
      "type": "[1,3] hydrogen shift"
    },
    {
      "product": "CC(=N)O.CC(=O)O/C=C(\\O)C#N",
      "barrier": 267,
      "reaction_energy": 128,
      "error": 4
    },
    {
      "product": "C=C(O)OCC(O)(C#N)NC(C)=O",
      "barrier": 324,
      "reaction_energy": 122,
      "error": 4,
      "type": "[1,3] hydrogen shift"
    },
    {
      "product": "C.CC(=O)OCC(O)(C#N)N=C=O",
      "barrier": 379,
      "reaction_energy": 80,
      "error": 4,
      "type": "loss of methane"
    }
  ]
}

* * *

{
  "reactant": "C=C1C[C@@H]2C[C@]2(F)P1",
  "reactions_kj_mol": [
    {
      "product": "F[C@]12C[C@H]1C[C@@H]1CP12",
      "barrier": 218,
      "reaction_energy": -25,
      "error": 9
    },
    {
      "product": "C=C1C[C@@H]2CP1[C@@H]2F",
      "barrier": 281,
      "reaction_energy": -57,
      "error": 3
    },
    {
      "product": "C=C1CC2CC2=P1.F",
      "barrier": 289,
      "reaction_energy": 135,
      "error": 2,
      "type": "loss of hydrogen fluoride"
    },
    {
      "product": "C=C1CC2=C(C2)P1.F",
      "barrier": 362,
      "reaction_energy": 204,
      "error": 2,
      "type": "loss of hydrogen fluoride"
    }
  ]
}

* * *

{
  "reactant": "C=CC(=O)CC1CO1.CCO",
  "reactions_kj_mol": [
    {
      "product": "C=C[C@@](O)(C[C@@H]1CO1)OCC",
      "barrier": 148,
      "reaction_energy": -31,
      "error": 2,
      "type": "addition"
    },
    {
      "product": "CCO[C@@H](C)C(=O)C[C@@H]1CO1",
      "barrier": 224,
      "reaction_energy": -69,
      "error": 2,
      "type": "addition"
    },
    {
      "product": "CCO[C@@H](C)C(=O)C[C@H]1CO1",
      "barrier": 224,
      "reaction_energy": -71,
      "error": 2,
      "type": "addition"
    }
  ]
}

* * *

{
  "reactant": "CC(N)(O)C(=O)C=N",
  "reactions_kj_mol": [
    {
      "product": "CC(=O)C(=O)C=N.N",
      "barrier": 164,
      "reaction_energy": 56,
      "error": 2,
      "type": "loss of ammonia"
    },
    {
      "product": "CC(N)=O.NC=C=O",
      "barrier": 202,
      "reaction_energy": 49,
      "error": 2
    },
    {
      "product": "CC(=N)C(=O)C=N.O",
      "barrier": 242,
      "reaction_energy": 57,
      "error": 2,
      "type": "loss of water"
    },
    {
      "product": "C[C@@]1(N)O[C@H](N)C1=O",
      "barrier": 283,
      "reaction_energy": 31,
      "error": 2
    },
    {
      "product": "C=C(N)C(=O)C=N.O",
      "barrier": 293,
      "reaction_energy": 58,
      "error": 2,
      "type": "loss of water"
    },
    {
      "product": "CC(N)(O)C(O)=C=N",
      "barrier": 338,
      "reaction_energy": 96,
      "error": 2,
      "type": "[1,3] hydrogen shift"
    }
  ]
}